Calculated reactions, lowest barriers found (electronic energies, gas phase; relative to separate molecules; ±0.6 kcal/mol)

reaction, reaction energy, barrier (kcal/mol)
C=C/C=C\CCO.c1ccoc1 -> C=C[C@H]1[C@@H](CCO)[C@H]2C=C[C@@H]1O2 | -9.3 | 27.7
C=C/C=C\CCO.c1ccoc1 -> C=C[C@H](/C=C/CO)[C@@H]1C=COC1 | -1.6 | 45.4
OC(=S)[C@H](F)[C@H]1N=CP1 -> O=C1S[C@@H]2N[C@@H](P2)[C@H]1F | -12.2 | 22.2
OC(=S)[C@H](F)[C@H]1N=CP1 -> OC(=S)C(F)/C=N/C=P | 2.1 | 22.5
OC(=S)[C@H](F)[C@H]1N=CP1 -> O=C(S)[C@H](F)[C@H]1N=CP1 | -3.8 | 29.4
OC(=S)[C@H](F)[C@H]1N=CP1 -> O/C(=C/F)SC1N=CP1 | 16.1 | 50.3
OC(=S)[C@H](F)[C@H]1N=CP1 -> OC(=S)[C@H](F)[C@H]1NC=P1 | -3.5 | 59.7